Computed reactant, transition state and product (electronic energies, gas phase; ±0.6 kcal/mol)

CO[C@@H]1O[Si@@H](C)C[C@H]1NN → CO[C@@H]1O[Si@@H](C)C[C-]1N[NH3+] ([1,3] hydrogen shift)

Reactant (Å):
C -2.521 -1.500 -0.680
O -1.954 -0.261 -0.286
C -0.567 -0.264 -0.345
O -0.034 -1.180 0.600
Si 1.250 -0.582 1.457
C 2.722 -1.696 1.333
C 1.360 1.036 0.526
C -0.060 1.152 -0.036
N -0.079 1.983 -1.229
N -1.372 2.449 -1.619
H -3.598 -1.369 -0.670
H -2.196 -1.767 -1.689
H -2.238 -2.294 0.009
H -0.237 -0.575 -1.345
H 0.885 -0.407 2.880
H 2.507 -2.674 1.765
H 3.015 -1.839 0.293
H 3.570 -1.272 1.873
H 2.066 0.942 -0.303
H 1.634 1.911 1.111
H -0.731 1.545 0.744
H 0.484 2.806 -1.065
H -1.798 1.714 -2.166
H -1.961 2.555 -0.796

Transition state (Å), 68.0 kcal/mol above it:
C -2.409 -1.618 -0.756
O -1.858 -0.346 -0.460
C -0.447 -0.377 -0.399
O 0.001 -1.178 0.684
Si 1.265 -0.430 1.462
C 2.642 -1.650 1.709
C 1.533 0.922 0.200
C 0.074 1.019 -0.194
N -0.242 1.826 -1.407
N -1.531 2.365 -0.947
H -3.487 -1.494 -0.816
H -2.033 -1.990 -1.714
H -2.165 -2.334 0.026
H -0.099 -0.855 -1.333
H 0.868 0.103 2.783
H 2.307 -2.488 2.322
H 2.993 -2.045 0.756
H 3.485 -1.181 2.219
H 2.205 0.577 -0.603
H 1.932 1.848 0.616
H -1.288 2.096 0.125
H 0.382 2.628 -1.389
H -1.737 3.312 -1.268
H -2.244 1.705 -1.252

Product (Å), at 66.2 kcal/mol:
C -2.433 -1.532 -0.814
O -1.839 -0.300 -0.440
C -0.411 -0.369 -0.412
O 0.042 -1.233 0.608
Si 1.286 -0.496 1.438
C 2.643 -1.743 1.670
C 1.587 0.899 0.235
C 0.129 0.997 -0.150
N -0.207 1.858 -1.284
N -1.542 2.374 -0.891
H -3.507 -1.372 -0.859
H -2.072 -1.857 -1.793
H -2.207 -2.300 -0.076
H -0.120 -0.816 -1.383
H 0.870 -0.004 2.768
H 2.291 -2.588 2.264
H 2.991 -2.127 0.710
H 3.493 -1.301 2.192
H 2.281 0.607 -0.575
H 1.974 1.797 0.719
H -1.479 2.667 0.100
H 0.399 2.673 -1.242
H -1.915 3.070 -1.539
H -2.107 1.511 -0.880

Bond lengths, start to saddle to product (Å; atoms in order): C8-H21 1.10, 1.77, 2.33; N10-H21 2.61, 1.13, 1.03


C=C(C(N)OC)P(C)O → C/C(=C\N)P(C)O.C=O (loss of formaldehyde)

Reactant (Å):
C -1.368 -1.157 -0.945
C -0.219 -0.867 -0.330
C -0.071 -0.824 1.174
N -1.314 -1.017 1.857
O 0.660 0.358 1.549
C -0.090 1.550 1.440
P 1.362 -0.721 -1.249
C 1.475 1.080 -1.503
O 0.859 -1.086 -2.784
H -1.415 -1.216 -2.024
H -2.265 -1.374 -0.381
H 0.605 -1.624 1.479
H -1.174 -1.007 2.858
H -1.993 -0.308 1.618
H -0.843 1.626 2.228
H -0.584 1.636 0.468
H 0.612 2.373 1.554
H 1.671 1.570 -0.554
H 2.306 1.275 -2.179
H 0.555 1.466 -1.942
H 1.185 -1.951 -3.035

Transition state (Å), 42.7 kcal/mol above it:
C -1.256 -0.076 -0.605
C -0.155 -0.848 -0.230
C -0.065 -1.246 1.108
N -1.136 -1.452 1.920
O 0.596 0.639 1.595
C -0.320 1.516 1.309
P 1.427 -0.842 -1.125
C 1.549 0.907 -1.624
O 0.962 -1.406 -2.618
H -1.280 0.367 -1.593
H -2.241 -0.281 -0.201
H 0.856 -1.689 1.457
H -0.935 -1.495 2.903
H -1.979 -0.948 1.708
H -1.125 1.668 2.041
H -0.975 1.064 0.286
H 0.030 2.450 0.854
H 1.636 1.521 -0.729
H 2.444 1.031 -2.230
H 0.686 1.219 -2.210
H 1.237 -2.319 -2.718

Product (Å), at 2.0 kcal/mol:
C -1.429 -0.039 -0.736
C -0.216 -0.745 -0.191
C -0.254 -1.374 1.001
N -1.356 -1.451 1.823
O 1.329 1.847 2.391
C 0.307 1.803 1.753
P 1.327 -0.882 -1.106
C 1.659 0.866 -1.509
O 0.774 -1.284 -2.625
H -1.289 0.227 -1.782
H -2.313 -0.678 -0.681
H 0.616 -1.908 1.361
H -1.200 -1.673 2.788
H -2.112 -0.811 1.657
H -0.598 1.313 2.143
H -1.657 0.880 -0.186
H 0.226 2.257 0.754
H 2.003 1.380 -0.612
H 2.451 0.906 -2.256
H 0.776 1.367 -1.907
H 0.913 -2.220 -2.782

Bond lengths, start to saddle to product (Å; atoms in order): C3-O5 1.44, 2.06, 3.85; C6-H16 1.09, 1.30, 2.91; C1-H16 3.23, 1.47, 1.10


C[C@@H](CN)[C@@H](CCl)SN → C=C(SN)C(C)CN.Cl (loss of hydrogen chloride)

Reactant (Å):
C -0.244 1.077 -1.356
C -0.048 -0.227 -0.593
C 1.385 -0.747 -0.743
N 2.385 0.267 -0.398
C -0.475 -0.159 0.877
C 0.248 0.884 1.735
Cl 1.299 0.109 2.956
S -2.249 0.200 1.079
N -2.925 -1.107 0.218
H -1.279 1.408 -1.303
H 0.017 0.943 -2.407
H 0.382 1.873 -0.955
H -0.697 -0.984 -1.041
H 1.525 -1.599 -0.075
H 1.505 -1.122 -1.766
H 2.577 0.861 -1.193
H 3.258 -0.170 -0.142
H -0.318 -1.142 1.321
H 0.901 1.504 1.136
H -0.449 1.505 2.295
H -3.510 -0.784 -0.538
H -3.462 -1.703 0.831

Transition state (Å), 53.0 kcal/mol above it:
C -0.294 1.188 -1.605
C -0.100 -0.039 -0.718
C 1.346 -0.546 -0.746
N 2.316 0.509 -0.435
C -0.609 0.228 0.690
C 0.185 0.836 1.676
Cl 1.002 -1.212 2.862
S -2.365 0.284 0.961
N -2.789 -1.281 0.451
H -1.337 1.504 -1.609
H -0.004 0.963 -2.632
H 0.312 2.020 -1.248
H -0.721 -0.852 -1.102
H 1.463 -1.333 -0.002
H 1.516 -0.995 -1.730
H 2.525 1.059 -1.258
H 3.184 0.095 -0.127
H -0.176 -0.650 1.445
H 1.214 1.078 1.455
H -0.250 1.138 2.616
H -3.525 -1.246 -0.238
H -3.063 -1.861 1.229

Product (Å), at 8.2 kcal/mol:
C -0.346 1.168 -1.693
C -0.059 0.055 -0.683
C 1.404 -0.388 -0.720
N 2.344 0.725 -0.574
C -0.548 0.455 0.686
C 0.180 1.061 1.635
Cl -0.087 -2.387 2.781
S -2.270 0.240 1.030
N -2.549 -1.324 0.413
H -1.406 1.413 -1.699
H -0.062 0.855 -2.700
H 0.203 2.073 -1.437
H -0.646 -0.820 -0.969
H 1.584 -1.087 0.097
H 1.552 -0.942 -1.656
H 2.334 1.302 -1.403
H 3.286 0.367 -0.489
H -0.016 -1.195 2.295
H 1.200 1.353 1.435
H -0.262 1.299 2.595
H -3.373 -1.333 -0.169
H -2.639 -1.998 1.159

Changing bonds at start, saddle and product (Å; atoms numbered as listed): C5-H18 1.09, 1.24, 2.37; C6-Cl7 1.79, 2.51, 3.64; Cl7-H18 2.62, 1.93, 1.29